Lowest calculated barriers found (gas phase, no zero-point energy; relative to separate molecules; products apart, ions in contact; closed-shell steps only; from a machine-learned potential)

reactant: C1OOO1.C=CC1=CC1N
product: C=C/C(C=[NH2+])=C/O[O-].C=O
barrier: 20.8 ± 0.8 kcal/mol
reaction energy: -86.0 ± 0.7 kcal/mol

reactant: CC1=C(F)OC=CO1
product: CC1=C(F)C(C=O)O1
barrier: 76.4 ± 2.1 kcal/mol
reaction energy: 11.8 ± 0.6 kcal/mol

reactant: CC1=C(F)OC=CO1
product: C=C=C(F)O/C=C\O
barrier: 82.6 ± 0.6 kcal/mol
reaction energy: 26.8 ± 0.6 kcal/mol

reactant: CC1=C(F)OC=CO1
product: CC#CF.O=CC=O
barrier: 82.7 ± 0.6 kcal/mol
reaction energy: 44.1 ± 0.6 kcal/mol

reactant: CC(O)SC(=S)C(=N)F
product: CC=O.N=C(F)C(=S)S
barrier: 25.1 ± 0.6 kcal/mol
reaction energy: 18.1 ± 0.6 kcal/mol

reactant: CC(O)SC(=S)C(=N)F
product: C=CO.N=C(F)C(=S)S
barrier: 43.6 ± 0.6 kcal/mol
reaction energy: 27.4 ± 0.6 kcal/mol

reactant: CC(O)SC(=S)C(=N)F
product: CC1OC(=N)C(=S)S1.F
barrier: 49.2 ± 0.6 kcal/mol
reaction energy: -0.5 ± 0.6 kcal/mol

reactant: CC(O)SC(=S)C(=N)F
product: C[C@@H]1O[C@](N)(F)C(=S)S1
barrier: 52.9 ± 0.6 kcal/mol
reaction energy: -11.4 ± 0.6 kcal/mol

reactant: CC(O)SC(=S)C(=N)F
product: C[C@@H]1O[C@@](S)(C(=N)F)S1
barrier: 56.4 ± 0.6 kcal/mol
reaction energy: 15.9 ± 0.6 kcal/mol

reactant: CC1=C(F)CC(Br)C1=C=O
product: Br.CC1=C(F)C=CC1=C=O
barrier: 36.0 ± 0.8 kcal/mol
reaction energy: 9.8 ± 0.7 kcal/mol

reactant: CC1=C(F)CC(Br)C1=C=O
product: CC1=C(C=O)C(Br)C=C1F
barrier: 68.1 ± 0.7 kcal/mol
reaction energy: -4.0 ± 0.7 kcal/mol

reactant: CC1=C(F)CC(Br)C1=C=O
product: C=C=C(F)CC(Br)C#CO
barrier: 85.5 ± 0.7 kcal/mol
reaction energy: 67.2 ± 0.7 kcal/mol

reactant: CNC/N=C\Br
product: C#N.C=[NH+]C.[Br-]
barrier: 19.6 ± 0.5 kcal/mol
reaction energy: 4.6 ± 0.5 kcal/mol

reactant: CNC/N=C\Br
product: C=NCNCBr
barrier: 37.8 ± 0.4 kcal/mol
reaction energy: 1.4 ± 0.4 kcal/mol

reactant: C=C1C=CC1(CC)SN
product: C=C=C/C=C(\CC)SN
barrier: 39.1 ± 0.6 kcal/mol
reaction energy: 1.9 ± 0.6 kcal/mol

reactant: C=C1C=CC1(CC)SN
product: CCC1=CC=C1CSN
barrier: 57.9 ± 2.1 kcal/mol
reaction energy: 33.6 ± 0.6 kcal/mol

reactant: C=C1C=CC1(CC)SN
product: CCC12CC=C1CNS2
barrier: 66.3 ± 0.6 kcal/mol
reaction energy: -1.2 ± 0.6 kcal/mol

reactant: C/C=C1/CCCC1Cl
product: C=CC1=CCCC1.Cl
barrier: 41.8 ± 0.6 kcal/mol
reaction energy: 15.8 ± 0.6 kcal/mol

reactant: C/C=C1/CCCC1Cl
product: CC(Cl)C1=CCCC1
barrier: 46.1 ± 0.6 kcal/mol
reaction energy: -1.0 ± 0.6 kcal/mol

reactant: C/C=C1/CCCC1Cl
product: C/C=C1\C=CCC1.Cl
barrier: 48.4 ± 0.6 kcal/mol
reaction energy: 15.1 ± 0.6 kcal/mol

reactant: C/C=C1/CCCC1Cl
product: C=CC/C(=C\Cl)CC
barrier: 84.5 ± 2.1 kcal/mol
reaction energy: 18.9 ± 0.6 kcal/mol

reactant: C/C=C1/CCCC1Cl
product: C=CC/C(=C/Cl)CC
barrier: 85.7 ± 2.1 kcal/mol
reaction energy: 18.8 ± 0.6 kcal/mol

reactant: C/C=C1/CCCC1Cl
product: C=CC(Cl)C(=C)CC
barrier: 87.6 ± 2.1 kcal/mol
reaction energy: 19.5 ± 0.6 kcal/mol

reactant: CNC(=N)F.COSC(O)P
product: CN[C@@H](F)NP[C@H](O)SOC
barrier: 61.6 ± 0.8 kcal/mol
reaction energy: -16.2 ± 0.8 kcal/mol

reactant: CNC(=N)F.COSC(O)P
product: CN[C@@H](F)NP[C@@H](O)SOC
barrier: 62.1 ± 0.8 kcal/mol
reaction energy: -17.6 ± 0.8 kcal/mol

reactant: CNC(=N)F.COSC(O)P
product: CNPC(O)SOC.N=CF
barrier: 73.2 ± 0.8 kcal/mol
reaction energy: 3.3 ± 0.8 kcal/mol

reactant: CCN(C)[C@H]1C[C@H](CS)C1
product: C=C.CN[C@H]1C[C@H](CS)C1
barrier: 70.8 ± 0.7 kcal/mol
reaction energy: 22.7 ± 0.7 kcal/mol

reactant: C[C@@]1(O)CSC[C@H]2S[C@]21C
product: C[C@@]1(S)C=CSC[C@@]1(C)O
barrier: 57.9 ± 0.7 kcal/mol
reaction energy: 1.6 ± 0.7 kcal/mol

reactant: C[C@@]1(O)CSC[C@H]2S[C@]21C
product: C=C1[C@H](S)CSC[C@@]1(C)O
barrier: 62.1 ± 0.7 kcal/mol
reaction energy: 6.0 ± 0.7 kcal/mol

reactant: C[C@@]1(O)CSC[C@H]2S[C@]21C
product: CSC[C@H]1S[C@@]1(C)C(C)=O
barrier: 92.8 ± 0.7 kcal/mol
reaction energy: 9.9 ± 0.7 kcal/mol

reactant: C=C(N)[C@@]1(N)CC[C@@H]1[C@@H](C)N
product: CC(=N)[C@@]1(N)CC[C@@H]1[C@@H](C)N
barrier: 70.9 ± 0.8 kcal/mol
reaction energy: -2.6 ± 0.8 kcal/mol

reactant: C=C(N)[C@@]1(N)CC[C@@H]1[C@@H](C)N
product: C[C@@H](N)[C@H]1CC[C@@]12N[C@@]2(C)N
barrier: 71.3 ± 0.8 kcal/mol
reaction energy: 13.3 ± 0.8 kcal/mol

reactant: C=C(N)[C@@]1(N)CC[C@@H]1[C@@H](C)N
product: C=C(N)/C(N)=C\CCC(C)N
barrier: 103.7 ± 0.8 kcal/mol
reaction energy: -0.8 ± 0.8 kcal/mol

reactant: C#C/C=C/CO.O=CC(F)CF
product: OC[C@@H]1C=C=CO[C@@H]1[C@H](F)CF
barrier: 33.4 ± 0.8 kcal/mol
reaction energy: -1.4 ± 0.8 kcal/mol

reactant: C#C/C=C/CO.O=CC(F)CF
product: C#CCC(CO)O/C=C(/F)CF
barrier: 42.0 ± 0.8 kcal/mol
reaction energy: -8.1 ± 0.8 kcal/mol

reactant: C#C/C=C/CO.O=CC(F)CF
product: C#C/C=C/COC=O.FCCF
barrier: 70.9 ± 0.8 kcal/mol
reaction energy: -13.6 ± 0.8 kcal/mol